Computed reactions, easiest found (electronic energies, gas phase; reactants and products apart; closed-shell steps only; machine-learned potential)

**C#[N+][O-].COC(=O)CC=N**
- N=CCC(=O)OC/C=N\O: ΔE -32.8 ± 0.7 kcal/mol, barrier 52.0 ± 0.7 kcal/mol


**C#[N+][O-].N=CCc1ccco1**
- C1=NOC(Cc2ccco2)N1: ΔE -43.4 ± 0.8 kcal/mol, barrier 13.7 ± 0.8 kcal/mol


**C#[N+][O-].CC(=N)C#N**
- CC(=N)c1ncno1: ΔE -55.9 ± 0.6 kcal/mol, barrier 13.4 ± 0.6 kcal/mol
- CC1(C#N)NC=NO1: ΔE -38.8 ± 0.6 kcal/mol, barrier 22.2 ± 0.6 kcal/mol
- CC(=N)C#[N+]/C=N\[O-]: ΔE 33.2 ± 2.1 kcal/mol, barrier 34.7 ± 2.1 kcal/mol
- CC(=N)C#N.[C-]#[N+]O: ΔE 14.7 ± 0.6 kcal/mol, barrier 54.4 ± 0.6 kcal/mol


**C#[N+][O-].N=CCOc1ccccc1**
- N=CCOC1=CC=C[C@H]2ON=C[C@@H]12: ΔE -14.2 ± 0.9 kcal/mol, barrier 19.4 ± 1.0 kcal/mol


**C#[N+][O-].CC(=N)c1ccc(F)cc1**
- CC(=N)[C@]12C=CC(F)=C[C@H]1ON=C2: ΔE -8.2 ± 0.9 kcal/mol, barrier 24.8 ± 0.9 kcal/mol
- CC(=N)[C@@]12C=C[C@@](F)(C=C1)C=[N+]2[O-]: ΔE 15.6 ± 0.9 kcal/mol, barrier 39.5 ± 0.9 kcal/mol


**C#[N+][O-].CC(=N)B(O)O**
- CC1(B(O)O)NC=NO1: ΔE -39.1 ± 0.7 kcal/mol, barrier 9.8 ± 0.6 kcal/mol
- CC(=N)B(O)O/N=C\O: ΔE -29.1 ± 0.6 kcal/mol, barrier 22.4 ± 0.6 kcal/mol
- CC(=N)/C=N\OB(O)O: ΔE -57.3 ± 0.6 kcal/mol, barrier 29.8 ± 0.6 kcal/mol


**C#[N+][O-].CS(=O)(=O)CC=N**
- C#N.N=CCS(=O)(=O)CO: ΔE -43.6 ± 0.7 kcal/mol, barrier 71.0 ± 0.7 kcal/mol


**CC(=N)c1ccco1.c1ccoc1**
- CC(=N)C1=C[C@H]2[C@@H](O1)[C@H]1C=C[C@@H]2O1: ΔE 5.2 ± 0.9 kcal/mol, barrier 31.3 ± 0.9 kcal/mol
- CC(=N)[C@]12OC=C[C@H]1[C@@H]1C=C[C@H]2O1: ΔE 5.6 ± 0.9 kcal/mol, barrier 32.5 ± 0.9 kcal/mol
- C=C(NC1C=COC1)c1ccco1: ΔE 3.5 ± 0.9 kcal/mol, barrier 49.7 ± 0.9 kcal/mol
- C/C(=N\C1CC=CO1)c1ccco1: ΔE -2.0 ± 0.9 kcal/mol, barrier 55.0 ± 0.9 kcal/mol
- CC(=N)C1(c2ccco2)C=CCO1: ΔE -1.9 ± 0.9 kcal/mol, barrier 55.0 ± 0.9 kcal/mol


**Cc1ccc(CC=N)cc1.c1ccoc1**
- CC1=C[C@H]2C(CC=N)=C[C@@H]1[C@@H]1OC=C[C@@H]12: ΔE 11.6 ± 1.1 kcal/mol, barrier 40.4 ± 1.1 kcal/mol
- CC1=C[C@H]2C(CC=N)=C[C@@H]1[C@@H]1C=CO[C@@H]12: ΔE 11.2 ± 1.1 kcal/mol, barrier 40.9 ± 1.1 kcal/mol


**CC(=N)Oc1ccccc1.c1ccoc1**
- CC(=N)O[C@@]12C=C[C@@H](C=C1)[C@H]1C=CO[C@H]12: ΔE 15.1 ± 1.1 kcal/mol, barrier 41.6 ± 1.1 kcal/mol


**CC(=N)CCO.NN**
- CC(=N)NN.CCO: ΔE -6.1 ± 0.6 kcal/mol, barrier 82.4 ± 0.6 kcal/mol


**CCC=N.NN**
- CC.N=CNN: ΔE -10.1 ± 0.4 kcal/mol, barrier 83.7 ± 0.4 kcal/mol